Computed activation energies (gas phase, no zero-point energy; ±0.7 kcal/mol)

COc1[nH+][c-]c(F)o1

| product | barrier (kcal/mol) | kind |
|---|---|---|
| CO[C]N[C]C(=O)F | 39.4 | ring opening |
| COc1ncc(F)o1 | 44.0 | [1,2] hydrogen shift |
| C=O.FC1[C]N[C]O1 | 85.7 | loss of formaldehyde |

* * *

C=C=C(C)C(=C)OC(C)N

| product | barrier (kcal/mol) | kind |
|---|---|---|
| C=C=C(C)C(C)=O.CC=N | 34.4 |  |
| C=C=C(C)C(=C)O.CC=N | 47.3 |  |
| C=[C-][C@]1(C)[NH2+][C@@H](C)OC1=C | 52.5 | ring closure (ring of 5) |
| C#CC(C)=C=C.CC(N)O | 82.4 |  |